Addition: 10 computed examples (electronic energies, gas phase; relative to separate molecules; closed-shell steps only; ±0.8 kcal/mol)

reaction energy in kcal/mol
C=C=C(O)F.O=c1[nH]o[nH]on1Cl → C=C(C(=O)F)C1(O)NONON1Cl: -53.0
C#COOC=O.NC1=CC(N)C1 → C#COO[C@@H](O)N[C@@H]1C=C(N)C1: -9.4
C=C(NC)ON.C[Si](C)(C)C#N → C/N=C(\CC(=N)[Si](C)(C)C)ON: -3.9
CPNCO.O=C=C=NCS → O=C/C(CPNCO)=N/CS: -54.2
C=CCC(Cl)Cl.O=CCC#CF → FC#C/C=C\OCCCC(Cl)Cl: -12.3
C=CC/N=C\C.O/N=C\NO → C/C=N\CCCC(N=O)NO: -11.6
CC1(O)CNO1.CN=C=CBr → C/N=C(/CBr)N1CC(C)(O)O1: -37.5
C=C1CCC1=S.F/C(S)=C\P → F/C(=C\P)SCC1CCC1=S: -23.4
C=C1C[Si]1(C)Cl.FCNCCCl → C[Si@@]1(Cl)C[C@H]1CN(CF)CCCl: -23.9
C1CC1C1CO1.CN=C(F)F → CNC(F)(F)C1(C2CO2)CC1: -27.0